Calculated reactions, lowest barriers found (gas phase, electronic energies; relative to separate molecules; products apart, ions in contact; closed-shell steps only; machine-learned potential)

reaction, barrier, reaction energy (kcal/mol)
C=CN(CS)C(O)OC>>C/C=[N+](\C[S-])C(O)OC,26.6 ± 0.6,14.6 ± 0.6
C=CN(CS)C(O)OC>>C/C=N/CS.COC=O,32.9 ± 0.7,-2.0 ± 0.6
C=CN(CS)C(O)OC>>C=CN(C=O)CS.CO,39.9 ± 0.6,0.5 ± 0.6
C=CN(CS)C(O)OC>>C=C[NH+](C[S-])C(O)OC,40.1 ± 0.6,26.3 ± 0.6
C=CN(CS)C(O)OC>>C/C=[N+](/C[S-])C(O)OC,40.4 ± 0.6,15.5 ± 0.6
C=CN(CS)C(O)OC>>C=CNCS.COC=O,45.6 ± 0.6,0.8 ± 0.6
C=C1CC(Br)NCO1>>Br.C=C1CC=NCO1,21.3 ± 0.6,18.1 ± 0.6
C=C1CC(Br)NCO1>>Br.C=C1C=CNCO1,30.0 ± 0.6,14.9 ± 0.6
C=C1CC(Br)NCO1>>C=NC(Br)CC(C)=O,49.7 ± 0.6,-1.4 ± 0.6
C=C1CC(Br)NCO1>>C=NC(Br)CC(=C)O,55.3 ± 0.6,7.2 ± 0.6
C=C1CC(Br)NCO1>>O=C1CCNC(Br)C1,56.8 ± 0.6,-20.4 ± 0.6
BCC1=CSCN(C)C=C1>>BCC1(C=S)C=CN(C)C1,48.3 ± 0.7,11.0 ± 0.7
BCC1=CSCN(C)C=C1>>BCC1=CC=NCSC1C,78.4 ± 0.7,1.3 ± 0.7
BCC1=CSCN(C)C=C1>>CN1CC1/C=C1\C=[S+][BH2-]C1,78.7 ± 0.7,12.9 ± 0.7
BCC1=CSCN(C)C=C1>>C=C1CSCN(C)[C@@H]2B[C@H]12,82.7 ± 0.8,26.2 ± 0.7
C[C@@H]1CO[C@](S)(C(C)(C)C)N1>>C[C@@H]1CO[C@]([S-])(C(C)(C)C)[NH2+]1,30.2 ± 0.8,16.8 ± 0.8
C[C@@H]1CO[C@](S)(C(C)(C)C)N1>>CC(CO)NC(=S)C(C)(C)C,32.5 ± 0.8,-8.2 ± 0.8
C[C@@H]1CO[C@](S)(C(C)(C)C)N1>>CC(CO)/N=C(/S)C(C)(C)C,72.0 ± 0.8,10.4 ± 0.8
C[C@@H]1CO[C@](S)(C(C)(C)C)N1>>C=CCOC(N)(S)C(C)(C)C,73.4 ± 0.8,17.1 ± 0.8
C[C@@H]1CO[C@](S)(C(C)(C)C)N1>>CC(C)C.CC1COC(=S)N1,74.1 ± 0.8,-0.2 ± 0.8
C[C@@H]1CO[C@](S)(C(C)(C)C)N1>>C[C@@H]1[CH-]O[C@](S)(C(C)(C)C)[NH2+]1,82.1 ± 0.8,74.8 ± 0.8
C[C@@H]1CO[C@](S)(C(C)(C)C)N1>>CC(C)(C)C(=O)S.CC(C)=N,82.5 ± 0.8,2.5 ± 0.8
CSC(=O)C#N.OC=C=C(O)Cl>>CSC(O)(C#N)/C(C=O)=C(\O)Cl,6.0 ± 0.8,-37.5 ± 0.8
C#CCCOC(C)(F)CC>>C#CCCOC(=C)CC.F,52.9 ± 0.7,19.7 ± 0.7
C#CCCOC(C)(F)CC>>C#CCCO.C/C=C(/C)F,75.1 ± 0.7,23.4 ± 0.7
C#CCCOC(C)(F)CC>>C#CCC=O.CCC(C)F,97.5 ± 2.1,15.8 ± 0.7
O=CCNC#CN(O)C(F)F>>O=CCNC(O)=C=NC(F)F,35.3 ± 0.9,-44.6 ± 0.8
O=CCNC#CN(O)C(F)F>>OC1CN=C=C1N(O)C(F)F,63.0 ± 0.8,25.0 ± 2.1
O=CCNC#CN(O)C(F)F>>O/C=C/NC#CN(O)C(F)F,70.3 ± 0.8,9.4 ± 0.8
C/C=C(\C)BO.NOC(=O)Cl>>C[C@@H]1N[C@@]1(C)BO.O=C(O)Cl,17.4 ± 0.8,-30.1 ± 0.8
C/C=C(\C)BO.NOC(=O)Cl>>C=C[C@@](C)(BO)[C@](O)(Cl)ON,44.4 ± 0.8,-0.8 ± 0.8
C/C=C(\C)BO.NOC(=O)Cl>>C/C=C(\C)BOC(O)(Cl)ON,46.3 ± 0.8,1.5 ± 0.8
C/C=C(\C)BO.NOC(=O)Cl>>C=C[C@@](C)(BO)O[C@H](Cl)ON,55.0 ± 0.8,11.7 ± 0.8
CCC1C=NCC(=O)C1>>C=C(O)C/N=C\C=C\C,63.5 ± 0.6,24.4 ± 0.6
CCC1C=NCC(=O)C1>>CCC1C=NC=C(O)C1,66.8 ± 0.6,6.9 ± 0.6
CCC1C=NCC(=O)C1>>CCC1=CN2CC2(O)C1,73.4 ± 0.6,25.1 ± 0.6
CCC1C=NCC(=O)C1>>C=C(/C=N\CC=O)CC,74.8 ± 0.6,26.1 ± 0.6
CCC1C=NCC(=O)C1>>CC.O=C1C=NC=CC1,78.2 ± 0.6,20.6 ± 0.6
CCC1C=NCC(=O)C1>>CCC1[C]NCC(=O)C1,80.1 ± 0.6,34.5 ± 0.6
C=CC(=C)OC(N)=S>>C=C=CCSC(N)=O,40.7 ± 0.6,0.3 ± 0.6
C=CC(=C)OC(N)=S>>C=CC(=C)OC(=N)S,43.8 ± 0.6,13.5 ± 0.6
C=CC(=C)OC(N)=S>>C=CC(C)=O.N=C=S,46.4 ± 0.6,2.9 ± 0.6
C=CC(=C)OC(N)=S>>NC(=S)OC1=CCC1,49.1 ± 0.6,9.5 ± 0.6
C=CC(=C)OC(N)=S>>C#CC=C.NC(=O)S,52.1 ± 0.6,25.1 ± 0.6
C=CC(=C)OC(N)=S>>C=CC(=C)O.N=C=S,55.1 ± 0.6,12.7 ± 0.6
C=CC(=C)OC(N)=S>>C=C1OC(=N)SC1C,57.7 ± 0.6,-8.5 ± 0.6
C=CC(=C)OC(N)=S>>C=CC(=O)CC(N)=S,60.3 ± 0.6,-13.5 ± 0.6
C=CC(=C)OC(N)=S>>C=C1CCSC(=N)O1,65.2 ± 0.6,-2.9 ± 0.6
C[C@@H](O)[C@@H]1C=COC1>>C1=CCOC1.CC=O,55.9 ± 0.3,19.7 ± 0.3
C[C@@H](O)[C@@H]1C=COC1>>C[C@H]1O[C@H]2C[C@@H]1CO2,64.3 ± 0.3,-7.9 ± 0.3
C[C@@H](O)[C@@H]1C=COC1>>C/C(=C\C=O)C(C)O,66.3 ± 0.3,-2.4 ± 0.3
C[C@@H](O)[C@@H]1C=COC1>>C1=CCOC1.C=CO,69.0 ± 0.5,28.9 ± 0.3
C[C@@H](O)[C@@H]1C=COC1>>C=CC1C=COC1.O,71.2 ± 0.3,16.6 ± 0.3
C[C@@H](O)[C@@H]1C=COC1>>C[C@H]1O[C@@H]2COC[C@H]12,80.6 ± 0.3,8.8 ± 0.3
CC(NN(C)C(C)C)OCl>>C/C=N/N(C)C(C)C.OCl,39.6 ± 0.8,12.6 ± 0.7
CC(NN(C)C(C)C)OCl>>C=CNN(C)C(C)C.OCl,43.8 ± 0.7,23.0 ± 0.7
CC(NN(C)C(C)C)OCl>>CC(=O)N[NH+](C)C(C)C.[Cl-],63.8 ± 0.7,-55.4 ± 0.7